Isomers by computed energy, kJ/mol (gas phase, no zero-point energy; best shapes found; from a machine-learned potential)

N#CC(CN)SNO  0
N=C=C(CN)SNO  80 ± 2
N#C[C-](C[NH3+])SNO  111 ± 2
N=C/C(CN)=[S+]\N[O-]  165 ± 9

---

C#CC1=C(C)CCCC1  0
C=C=C1CCCCC1=C  16 ± 2
C=C=C1CC[C@H]2C[C@@]12C  48 ± 2
C=CCC(=C)C(=C)C=C  55 ± 2

---

CCC1=NNCCN1O  0
CC/C=N/NC/C=N/O  42 ± 3
C=CN/N=C(/CC)NO  57 ± 3
C=CN(O)/C(CC)=N\N  63 ± 3
C/C=C1/NNCCN1O  70 ± 3

---

C=PC(=O)CC  0
C/C=C1\OP1C  26 ± 2
C=P/C(O)=C/C  26 ± 2
CC1C(=O)P1C  31 ± 2

---

CC1=COC(P)C(=N)C1  0
CC(C)=COC(P)C#N  31 ± 3
C=C(C)COC(P)C#N  41 ± 3
C=C(C)C(O)C(=N)C=P  42 ± 3
C=C(C)[C@H]1O[C@@H](P)C1=N  91 ± 3

---

N=C1CCOC(=O)SC1  0
C/N=C1/CCOC(=S)O1  53 ± 3
C=CC1(OC(=O)S)CN1  117 ± 3
S=C1OCCC2(CN2)O1  122 ± 3
O=C(S)OCCC1=NC1  129 ± 3
C=CC1(OC(O)=S)CN1  154 ± 3